Lowest calculated barriers found (gas phase, electronic energies; products apart; closed-shell steps only; from a machine-learned potential)

Start: C#CC(=C)/C(C)=C(/O)F
1. C#CC(=C)C(C)=C=O.F; barrier 2.14 ± 0.03 eV, energy change 0.26 ± 0.03 eV  (loss of hydrogen fluoride)
2. C#CC(=C)C(C)C(=O)F; barrier 2.55 ± 0.03 eV, energy change -0.87 ± 0.03 eV  ([1,3] hydrogen shift)

Start: CC1(C)OCCNC1Cl
1. CC1(C)C=NCCO1.Cl; barrier 0.88 ± 0.03 eV, energy change 0.71 ± 0.03 eV  (loss of hydrogen chloride)
2. C=C(C)C(Cl)NCCO; barrier 3.16 ± 0.03 eV, energy change 0.66 ± 0.03 eV
3. CC1(C)O[CH-]C[NH2+]C1Cl; barrier 3.54 ± 0.03 eV, energy change 3.37 ± 0.03 eV  (hydrogen shift)
4. C=CNC(Cl)C(C)(C)O; barrier 3.70 ± 0.03 eV, energy change 0.21 ± 0.03 eV
5. C.C=C1OCCNC1Cl; barrier 4.13 ± 0.09 eV, energy change 1.12 ± 0.03 eV  (loss of methane)
6. CC(C)(Cl)C=N.CC=O; barrier 4.78 ± 0.03 eV, energy change 0.75 ± 0.03 eV  (loss of acetaldehyde)

Start: C[C@]1(Cl)C=CO[C@@H]1C=O
1. Cc1ccoc1C=O.Cl; barrier 1.30 ± 0.03 eV, energy change -0.25 ± 0.03 eV  (loss of hydrogen chloride)
2. C=C(Cl)/C=C\O/C=C/O; barrier 2.64 ± 0.03 eV, energy change 1.38 ± 0.03 eV
3. C[C@]1(Cl)C[C@H]2O[C@@H]1C2=O; barrier 3.22 ± 0.09 eV, energy change 0.51 ± 0.03 eV

Start: C=C1/C(=C\O)OCC1C
1. CC1=C(C=O)OCC1C; barrier 1.07 ± 0.02 eV, energy change -0.53 ± 0.02 eV  ([1,5] hydrogen shift)
2. C[C@H]1COC2=C1C[C@H]2O; barrier 2.71 ± 0.02 eV, energy change 1.00 ± 0.02 eV  (ring closure (ring of 4))
3. C=C1/C(=[C-]\O)[OH+]CC1C; barrier 3.40 ± 0.02 eV, energy change 3.35 ± 0.02 eV  ([1,3] hydrogen shift)

Start: CNO[C@](F)(P)[C@H](O)C(C)C
1. C=N.CC(C)[C@@H](O)[C@@](O)(F)P; barrier 2.59 ± 0.03 eV, energy change -0.67 ± 0.03 eV
2. CCC.CNOC(F)(P)C=O; barrier 4.16 ± 0.03 eV, energy change 0.84 ± 0.03 eV

Start: NC1CCOC=C1S
1. N[C@H]1CCO[C@@H]2S[C@H]12; barrier 1.98 ± 0.02 eV, energy change 0.16 ± 0.02 eV
2. C=C.N/C=C(\S)C=O; barrier 2.11 ± 0.02 eV, energy change 0.78 ± 0.02 eV  (retro-[4+2] cycloaddition)
3. C=C.N/C=C(/S)C=O; barrier 2.21 ± 0.02 eV, energy change 0.77 ± 0.03 eV  (retro-[4+2] cycloaddition)
4. NC1CCOCC1=S; barrier 2.62 ± 0.02 eV, energy change 0.20 ± 0.02 eV  ([1,3] hydrogen shift)
5. N.SC1=COCC=C1; barrier 2.94 ± 0.03 eV, energy change 0.75 ± 0.02 eV  (loss of ammonia)
6. NC1OCCC=C1S; barrier 3.25 ± 0.02 eV, energy change -0.10 ± 0.02 eV  ([1,3] shift of a group)
7. N=CCCO/C=C/S; barrier 4.13 ± 0.03 eV, energy change 0.87 ± 0.02 eV